Computed reactions, easiest found (gas phase, no zero-point energy; products apart; closed-shell steps only; machine-learned potential, ±0.6 kcal/mol)

reaction, barrier, reaction energy (kcal/mol)
C=C(F)C(F)(CN)OC>>C=C(F)/C(=C/N)OC.F,56.7,11.8
C=C(F)C(F)(CN)OC>>C/C(F)=C(\F)CN.C=O,57.4,19.1
C=C(F)C(F)(CN)OC>>C=N.CO/C(F)=C(/C)F,63.1,34.0
C=C(F)C(F)(CN)OC>>COC1(F)C[NH2+]C[C-]1F,70.0,58.2
C=C(F)C(F)(CN)OC>>CO[C@@]1(F)CN[C@@]1(C)F,72.7,-0.4
C=C(F)C(F)(CN)OC>>C=C(F)/C(F)=C\N.CO,81.4,21.2
C=C(F)C(F)(CN)OC>>COC/C(F)=C(\F)CN,82.7,14.3
C=C(F)C(F)(CN)OC>>C#CC(F)(CN)OC.F,84.4,30.4
C=C(F)C(F)(CN)OC>>C[C@@]1(F)CO[C@]1(F)CN,99.5,-6.7
C=C(F)C(F)(CN)OC>>CO[C@@]1(F)CNC[C@@H]1F,116.4,-7.1